Lowest calculated barriers found (electronic energies, gas phase; reactants and products apart; closed-shell steps only)

product, barrier, reaction energy (eV)

# N#CCC(=N)CCO
N#C/C=C(/N)CCO	2.46 ± 0.02	-0.20 ± 0.02  ([1,3] hydrogen shift)
N=C(CCO)C1C=N1	3.62 ± 0.09	1.85 ± 0.02
C=C=N.N=C=CCO	3.74 ± 0.02	2.55 ± 0.02
C=O.CC(=N)CC#N	4.10 ± 0.02	0.83 ± 0.02  (loss of formaldehyde)
CCO.N#CCC#N	4.48 ± 0.03	0.62 ± 0.02  (loss of ethanol)

# C#N.N=CCC(=O)O
N=CCC(=O)OC=N	1.06 ± 0.02	-0.10 ± 0.02  (addition)
N=CN/C=C/C(=O)O	1.36 ± 0.02	-0.76 ± 0.02  (addition)
N=CN/C=C\C(=O)O	1.60 ± 0.02	-0.84 ± 0.02  (addition)
N=C/C=C(/O)OC=N	1.86 ± 0.02	0.68 ± 0.02  (addition)
C=NN/C=C/C(=O)O	2.24 ± 0.02	0.43 ± 0.02  (addition)
N=C/N=C/CC(=O)O	2.28 ± 0.03	-0.40 ± 0.02  (addition)
N=C/N=C\CC(=O)O	2.29 ± 0.02	-0.29 ± 0.02  (addition)
N#CC(O)(O)CC=N	2.49 ± 0.03	-0.01 ± 0.02  (addition)
C=NC(=N)CC(=O)O	3.82 ± 0.03	-0.33 ± 0.03  (addition)

# C=CCC(C)=N.F
C=CCC(C)(N)F	1.15 ± 0.02	-0.74 ± 0.02  (addition)
CC(=N)CC(C)F	1.92 ± 0.02	-0.75 ± 0.02  (addition)
CC(=N)CCCF	2.21 ± 0.02	-0.58 ± 0.02  (addition)

# N=C(CS)c1cccs1
N=C1CS[C@@H]2C=CS[C@@H]12	2.74 ± 0.09	0.73 ± 0.03

# C=C1BNC1.CC(=S)/N=C/Cl
C=C1CNB1S/C(C)=N\CCl	0.42 ± 0.03	-1.75 ± 0.03  (addition)
C=C(/N=C/Cl)SC1(C)BNC1	1.06 ± 0.03	-0.79 ± 0.03  (addition)

# C=C/C=C/OC.CC(=N)N
CO/C=C/CCNC(C)=N	1.48 ± 0.03	-0.59 ± 0.03  (addition)
CO/C=C/C(C)NC(C)=N	1.74 ± 0.03	-0.65 ± 0.03  (addition)
C=C(N)NC(C)/C=C/OC	2.00 ± 0.03	-0.21 ± 0.03  (addition)

# CN(C)CC=N.CNC
CN(C)C.CN(C)C=N	3.17 ± 0.03	-0.41 ± 0.03
CNC(CN(C)C)NC	3.27 ± 0.03	-0.61 ± 0.03

# C=CC#N.[CH2-][S+](C)C
C[S+](C)CC[CH-]C#N	0.35 ± 0.02	-0.55 ± 0.02  (addition)